Addition, calculated barrier (electronic energies, gas phase; relative to separate molecules; closed-shell steps only; ±0.8 kcal/mol)

barrier in kcal/mol
C=C(N)BCC.OC(Cl)CBr>>CCB[C@@H](N)CO[C@@H](Cl)CBr  53.5
C=C(N)[SiH2]C.S=CCC1CP1>>C[SiH2]C(=N)C[C@@H](S)C[C@H]1CP1  7.5
CC=C(Cl)Cl.FC#CC(F)P>>CC(C(F)=C=C(F)P)C(Cl)Cl  24.7
C/C=C/SCO.CCN(C)O>>CCC(CCN(C)O)SCO  102.0
C=C(N)BCC.OC(Cl)CBr>>CCB[C@@H](N)C[C@](O)(Cl)CBr  70.4
BOCN=O.O=C=C1C=NN1>>O=NCOBO/C=C1\C=NN1  16.6
CC#Cc1cn(O)ooo1.ClC1=C=NCN1>>C=C=C(c1cn(O)ooo1)C1(Cl)C=NCN1  8.3
C=C(O)C1PS1.O=CC(Cl)NO>>ON/C(Cl)=C/OC[C@@H](O)[C@@H]1PS1  52.4
C#CS.CCC(C)[SiH3]>>CCC(C)[SiH2]C[C]S  36.8